Isomers by computed energy, kcal/mol (gas phase, no zero-point energy; best shapes found)

isomer,energy
CO/N=c1\[nH]c(C)ccc1N,0.0
CO/N=C1\N=C(C)C=CC1N,23.8 ± 0.8
CO/N=C1\N[C@@H]2C[C@@H]2C=C1N,26.5 ± 0.8

---

isomer,energy
C=C(OC)/C(Cl)=C(/C)C#N,0.0
COC1=CN=C2[C@@H](C)[C@]12Cl,46.2 ± 0.7
COC1=C(Cl)C(C)=C=NC1,47.5 ± 0.7
COC1C=N[C]C(C)=C1Cl,56.7 ± 0.7

---

isomer,energy
C=C1C(=N)C(Br)=N/C1=C\C,0.0
C=C1C(CC)=NC1(Br)C#N,18.6 ± 0.7
C=C=C(CC)/N=C(/Br)C#N,30.0 ± 0.7
C=C1N=C=C(Br)N=C1CC,48.9 ± 2.1
CCC1=C2CN=C=C(Br)N12,107.0 ± 0.7

---

isomer,energy
CCC1(O)N=NCO1,0.0
CCC(=O)/N=N\CO,13.3 ± 0.6
CCC1(O)[N-][NH+]=CO1,17.7 ± 0.6
C/C=C(O)/N=N\CO,29.5 ± 0.6